Loss of acetaldehyde: 12 computed examples (electronic energies, gas phase; products apart; closed-shell steps only; machine-learned potential)

reaction energy, barrier in kcal/mol
C=COC(NC)SC | C/N=C\SC.CC=O | -1 ± 1 | 27 ± 1
C=NCOC(C)N | C=NCN.CC=O | +10 ± 1 | 37 ± 1
CSNCOC(C)O | CC=O.CSNCO | +12 ± 1 | 46 ± 1
CCOC/C(O)=C/O | C=C(O)CO.CC=O | +6 ± 1 | 50 ± 1
C=C=C1CSC(C)OC1(O)O | C=CC1(C(=O)O)CS1.CC=O | -3 ± 1 | 58 ± 1
CCOC(C=O)CC | CC/C=C\O.CC=O | +13 ± 1 | 60 ± 1
C=CO/C=C/CS | C#CCS.CC=O | +21 ± 1 | 64 ± 1
C=CO/C(=C/CC)OC | CC=O.CCC#COC | +30 ± 1 | 66 ± 1
CC(O)C#CC(C)(C)O | C#CC(C)(C)O.CC=O | +15 ± 1 | 80 ± 1
CCO[C@]1(C)C[C@@H](O)C1 | CC=O.C[C@H]1C[C@@H](O)C1 | +7 ± 1 | 90 ± 2
CSC[C@@H](C)[C@H](C)O | CC=O.CCCSC | +15 ± 1 | 93 ± 1
C[C@@H](O)C[C@H](O)CCl | CC(O)CCl.CC=O | +14 ± 1 | 94 ± 1